Computed reactions, easiest found (electronic energies, gas phase; reactants and products apart; closed-shell steps only; from a machine-learned potential)

**C/N=C(\Cc1ccc(Cl)cc1)OC**
* CO[C@H]1[C@@H](c2ccc(Cl)cc2)N1C, barrier 79 ± 2 kcal/mol   reaction energy 25 ± 1 kcal/mol
* C/N=C(/OC)[C@@H]1[C@H]2C=C(Cl)C=C[C@H]21, barrier 84 ± 2 kcal/mol   reaction energy 34 ± 1 kcal/mol
**N=C(Cl)C(N)(N)S**
* N=C(Cl)C(N)([NH3+])[S-], barrier 30 ± 1 kcal/mol   reaction energy 15 ± 1 kcal/mol  ([1,3] hydrogen shift)
* N=C(N)C(=N)Cl.S, barrier 56 ± 1 kcal/mol   reaction energy 7 ± 1 kcal/mol  (loss of hydrogen sulfide)
* N=C(S)C(N)(N)Cl, barrier 58 ± 1 kcal/mol   reaction energy -4 ± 1 kcal/mol
* N[C@]1(S)N[C@]1(N)Cl, barrier 80 ± 1 kcal/mol   reaction energy 18 ± 1 kcal/mol
**C=C=C(Cl)CF.O[C@H]1[C@@H](S)[C@@H]1Cl**
* C=C(S[C@@H]1[C@H](O)[C@H]1Cl)[C@@H](Cl)CF, barrier 44 ± 1 kcal/mol   reaction energy -38 ± 1 kcal/mol  (addition)
* FC/C(Cl)=C/CO[C@H]1[C@@H](S)[C@@H]1Cl, barrier 50 ± 1 kcal/mol   reaction energy -29 ± 1 kcal/mol  (addition)
**COCC(O)(Cl)CN**
* COCC(=O)CN.Cl, barrier 34 ± 1 kcal/mol   reaction energy 12 ± 1 kcal/mol  (loss of hydrogen chloride)
* CO/C=C(/O)CN.Cl, barrier 43 ± 1 kcal/mol   reaction energy 21 ± 1 kcal/mol  (loss of hydrogen chloride)
* CO[C@H](Cl)[C@H](O)CN, barrier 66 ± 1 kcal/mol   reaction energy 2 ± 1 kcal/mol
* CO/C=C(/Cl)CN.O, barrier 80 ± 1 kcal/mol   reaction energy 20 ± 1 kcal/mol  (loss of water)
* COC/C(Cl)=C/N.O, barrier 82 ± 1 kcal/mol   reaction energy 13 ± 1 kcal/mol  (loss of water)
* COC.NCC(=O)Cl, barrier 94 ± 1 kcal/mol   reaction energy 12 ± 1 kcal/mol
* CN.COCC(=O)Cl, barrier 95 ± 1 kcal/mol   reaction energy 14 ± 1 kcal/mol  (loss of methylamine)
**CO[C@]1(C)[C@@H](SC)[C@@]1(C)F**
* C=C1[C@H](SC)[C@@]1(C)OC.F, barrier 70 ± 1 kcal/mol   reaction energy 26 ± 1 kcal/mol  (loss of hydrogen fluoride)
* C=C(F)[C@H](SC)[C@@H](C)OC, barrier 71 ± 2 kcal/mol   reaction energy -5 ± 1 kcal/mol
* CO/C(C)=C(\SC)C(C)F, barrier 72 ± 1 kcal/mol   reaction energy -8 ± 1 kcal/mol
**CS[C@H]1C[C@H]1N**
* CSC(C)C=N, barrier 60 ± 1 kcal/mol   reaction energy -12 ± 1 kcal/mol
* CS/C=C(/C)N, barrier 65 ± 2 kcal/mol   reaction energy -17 ± 1 kcal/mol
* CS/C(C)=C\N, barrier 67 ± 1 kcal/mol   reaction energy -15 ± 1 kcal/mol
**C[C@@]1(C(=O)F)C[C@@H](O)C1**
* C=C(C)C(=O)F.C=CO, barrier 60 ± 2 kcal/mol   reaction energy 18 ± 1 kcal/mol  (retro-[2+2] cycloaddition)
* C[C@]12C[C@@H](O)C[C@@]1(F)O2, barrier 64 ± 2 kcal/mol   reaction energy 8 ± 1 kcal/mol
* CC1(C(=O)F)C=CC1.O, barrier 74 ± 1 kcal/mol   reaction energy 19 ± 1 kcal/mol  (loss of water)
* CC(C)(CC=O)C(=O)F, barrier 79 ± 1 kcal/mol   reaction energy -12 ± 1 kcal/mol
* CC(=C=O)CC(O)CF, barrier 88 ± 2 kcal/mol   reaction energy 19 ± 1 kcal/mol
* C[C@@]1(F)C[C@@H](O)C1.[C-]#[O+], barrier 89 ± 1 kcal/mol   reaction energy 16 ± 1 kcal/mol  (loss of carbon monoxide)
**NC1C(F)=C1Br.SC1=CSCN1**
* N[C@H]1[C@@H](Br)[C@]1(F)[C@@H]1SCNC1=S, barrier 12 ± 1 kcal/mol   reaction energy -68 ± 1 kcal/mol  (addition)
* N[C@H]1[C@@H](F)[C@]1(Br)[C@H]1SCNC1=S, barrier 13 ± 1 kcal/mol   reaction energy -68 ± 1 kcal/mol  (addition)
* N[C@H]1[C@@H](F)[C@]1(Br)[C@@H]1SCNC1=S, barrier 14 ± 1 kcal/mol   reaction energy -68 ± 1 kcal/mol  (addition)
* N[C@H]1[C@@H](Br)[C@]1(F)[C@@H]1SCN=C1S, barrier 19 ± 1 kcal/mol   reaction energy -61 ± 1 kcal/mol  (addition)
**CO/C(CCCO)=N/CCO**
* C=NC(CCCO)OC.C=O, barrier 64 ± 1 kcal/mol   reaction energy 35 ± 1 kcal/mol  (loss of formaldehyde)
* C=CC/C(=N\CCO)OC.O, barrier 75 ± 1 kcal/mol   reaction energy 13 ± 1 kcal/mol  (loss of water)
* C=O.CC/C(=N\CCO)OC, barrier 100 ± 1 kcal/mol   reaction energy 19 ± 1 kcal/mol  (loss of formaldehyde)
**CO/C(C[N+](=O)[O-])=N\CN(C)C**
* CO/C(CON=O)=N\CN(C)C, barrier 64 ± 1 kcal/mol   reaction energy 2 ± 1 kcal/mol  ([1,2] shift of a group)
* COC(/C=[N+](\[O-])O)=N\CN(C)C, barrier 66 ± 1 kcal/mol   reaction energy 12 ± 1 kcal/mol  ([1,3] hydrogen shift)
* COC12CN(ON1CN(C)C)O2, barrier 74 ± 1 kcal/mol   reaction energy 55 ± 1 kcal/mol
* C=[N+]([O-])OC.CN(C)CN=C=O, barrier 75 ± 1 kcal/mol   reaction energy 9 ± 1 kcal/mol
* C=[N+]([O-])O/C(=N/CN(C)C)OC, barrier 76 ± 1 kcal/mol   reaction energy 19 ± 1 kcal/mol  ([1,3] shift of a group)
* CO/C(CN=O)=N\C[N+](C)(C)[O-], barrier 79 ± 1 kcal/mol   reaction energy 38 ± 1 kcal/mol  ([1,6] shift of a group)
**O=C1OCSO1.OC1(O)CNO1**
* O=C(OSCO)OC1(O)CNO1, barrier 50 ± 1 kcal/mol   reaction energy -8 ± 1 kcal/mol
**FC1C=NCO1.NC1=C=NSN1**
* N=c1[nH]snc1[C@H]1NCO[C@H]1F, barrier 0 ± 1 kcal/mol   reaction energy -59 ± 1 kcal/mol  (addition)